Calculated reaction energies (gas phase, electronic energies; products apart; machine-learned potential, ±0.6 kcal/mol)

{
  "reactant": "CC(=S)C(C)C(=O)Cl",
  "reactions_kcal_mol": [
    {
      "product": "CC(=S)C(C)=C=O.Cl",
      "reaction_energy": 17.7,
      "type": "loss of hydrogen chloride"
    },
    {
      "product": "C=C1S[C@](O)(Cl)[C@@H]1C",
      "reaction_energy": 16.0
    },
    {
      "product": "C/C(S)=C(\\C)C(=O)Cl",
      "reaction_energy": -0.8
    },
    {
      "product": "C=C(S)C(C)C(=O)Cl",
      "reaction_energy": 4.4,
      "type": "[1,3] hydrogen shift"
    },
    {
      "product": "CC(=S)/C(C)=C(\\O)Cl",
      "reaction_energy": 5.1,
      "type": "[1,3] hydrogen shift"
    }
  ]
}
{
  "reactant": "C=C(CC)C(C)(O)Cl",
  "reactions_kcal_mol": [
    {
      "product": "C=C(CC)C(C)=O.Cl",
      "reaction_energy": 5.2,
      "type": "loss of hydrogen chloride"
    },
    {
      "product": "C=C(O)C(=C)CC.Cl",
      "reaction_energy": 16.7,
      "type": "loss of hydrogen chloride"
    },
    {
      "product": "CC/C(CCl)=C(/C)O",
      "reaction_energy": 0.6,
      "type": "[1,3] shift of a group"
    },
    {
      "product": "C=C(Cl)C(=C)CC.O",
      "reaction_energy": 15.8,
      "type": "loss of water"
    }
  ]
}